Substituent effects on [R]C1CO1 with ethanol, calculated (gas phase, no zero-point energy; relative to separate molecules; lowest routes found; ±1.5 kJ/mol)

R = oxiranyl: C1O[C@H]1[C@@H]1CO1.CCO → CCOC[C@H](O)[C@H]1CO1

| R | barrier (kJ/mol) | reaction energy (kJ/mol) |
|---|---|---|
| methoxymethyl | 206 | -129 |
| fluoro | 166 | -137 |
| hydroxy | 173 | -137 |
| formyl | 200 | -130 |
| oxiranyl | 196 | -130 |